Calculated relative energies of isomers, kcal/mol (gas phase, no zero-point energy; best shapes found; ±0.8 kcal/mol)

CCCC(F)c1ccncc1  0.0
F[C@@H]1CCC[C@@H]2C=NC=C[C@@H]12  11.7
F[C@@H]1CCC[C@H]2C=C1CC=N2  42.9